Easiest reactions found, calculated (gas phase, electronic energies; reactants and products apart; closed-shell steps only; machine-learned potential)

product, barrier, reaction energy (kcal/mol)

Start: CC#COC(C)C=O
C=CC=O.CC=C=O	31.1 ± 0.3	-14.4 ± 0.3
C/C=C\OC(C)=C=O	33.5 ± 0.5	-11.6 ± 0.3
CC=C=O.CC=C=O	49.9 ± 0.4	-13.8 ± 0.3
C[C@H]1O[C][C@@H](C)C1=O	53.8 ± 0.4	-2.8 ± 0.3

Start: S=C1CCC2=C1CO2
C=C1C(=O)CCC1=S	20.8 ± 0.6	-38.3 ± 0.6
SC1=CCC2=C1CO2	62.4 ± 0.6	15.8 ± 0.6
SC1=C2COC2=CC1	69.7 ± 0.6	10.3 ± 0.6

Start: C=C=C=C(N)N.C=CC(Br)C#N
C=C=C(C(=N)N)[C@H](C)[C@@H](Br)C#N	20.2 ± 0.8	-46.9 ± 0.8
C=CC(Br)C1=NC(N)(N)C#CC1	23.4 ± 0.8	6.0 ± 0.9
C=CC(Br)C1=NCC#CC1(N)N	37.1 ± 0.8	14.2 ± 0.9
C=C=C=C(N)N[C@H](C)[C@@H](Br)C#N	59.1 ± 0.8	-23.5 ± 0.8

Start: C=CNC1CC1.[C-]#[N+]C(=S)OC
[C-]#[N+][C@]1(OC)CC[C@H](NC=C)S1	39.1 ± 0.9	-39.2 ± 0.8
[C-]#[N+]C(S)(OC)C1(NC=C)CC1	74.4 ± 0.8	-13.9 ± 0.8

Start: COCN(C)C(C)C=O
CO.[CH]N(C)C(C)C=O	60.5 ± 0.6	49.1 ± 0.7
COCN(C)/C(C)=C/O	77.1 ± 0.6	7.5 ± 0.6

Start: CC(C)=CC(S)CO
C=C(C)/C=C/CO.S	48.7 ± 0.6	19.5 ± 0.6
CC(C)[C@H]1S[C@@H]1CO	53.8 ± 0.6	-4.5 ± 0.6
C=C(S)C=C(C)C.O	71.5 ± 0.6	10.1 ± 0.6
C=C(C)/C=C/S.CO	75.9 ± 2.1	24.2 ± 0.6
C=O.CC(C)=CCS	92.7 ± 0.6	21.2 ± 0.6

Start: CCCCCOC(C)=S
C=CCCC.CC(=O)S	47.5 ± 0.6	14.0 ± 0.6
CCCCCSC(C)=O	49.2 ± 0.6	-12.2 ± 0.6
C=C(S)OCCCCC	63.2 ± 0.6	17.4 ± 0.6
CC=S.CCCCC=O	73.5 ± 0.6	23.1 ± 0.6
C=C=S.CCCCCO	80.2 ± 0.6	36.9 ± 0.6
CC(=S)C(C)CCCO	90.5 ± 0.6	7.3 ± 0.6

Start: CN1[S+]2OC12[O-]
CN=S.O=C=O	30.2 ± 2.0	-10.1 ± 2.0
C=NC(=O)OS	53.9 ± 2.0	-1.2 ± 0.4
CN1OC12OS2	86.7 ± 2.0	68.9 ± 0.4